Calculated reaction energies (electronic energies, gas phase; reactants and products apart; machine-learned potential)

C=C/C(O)=C/CS
  C=CC(=O)C=C.S   ΔE 62 ± 2 kJ/mol  (loss of hydrogen sulfide)
  OC1=CCC1CS   ΔE 37 ± 2 kJ/mol  (ring closure (ring of 4))
  C/C=C(/O)C1CS1   ΔE -4 ± 2 kJ/mol
  C/C=C(O)\C=C\S   ΔE 1 ± 2 kJ/mol  ([1,5] hydrogen shift)
  C=C=C(O)C=C.S   ΔE 157 ± 2 kJ/mol  (loss of hydrogen sulfide)
  C/C=C(O)/C=C\S   ΔE -2 ± 2 kJ/mol  ([1,5] hydrogen shift)
FC1=C(F)ON1
  N=C(F)C(=O)F   ΔE -376 ± 2 kJ/mol  (ring opening)
CCC(O)NS.FC#CC=C=S
  CCC(NS)OC(=S)C=C=CF   ΔE -198 ± 4 kJ/mol  (addition)
C=C=C(Br)N(C)C(=N)N
  C=C/C(Br)=N/C.N=C=N   ΔE -12 ± 3 kJ/mol
  C=C/C(Br)=N/C.N#CN   ΔE -27 ± 3 kJ/mol
  C=C=C(Br)NC.N=C=N   ΔE 96 ± 3 kJ/mol
S=C1CCC=CNC1
  SC12CCC=CN1C2   ΔE 57 ± 2 kJ/mol
  [S-]C1CC=CC=[NH+]C1   ΔE 110 ± 9 kJ/mol  (hydrogen shift)
  SC1=CCC=CNC1   ΔE 23 ± 2 kJ/mol  ([1,3] hydrogen shift)
  S[C@]12CC[C@H]1C=NC2   ΔE 9 ± 2 kJ/mol
O=CC(=C=C=C=NO)C(O)=S
  O=Cc1c#c/c(=N/O)sc1O   ΔE 25 ± 3 kJ/mol  (ring closure (ring of 6))
  O=C=S.O=CC#CC=C=NO   ΔE -35 ± 3 kJ/mol
  O=CC(=C=S)C#C/C(O)=N/O   ΔE -56 ± 3 kJ/mol  ([1,5] shift of a group)
  O=C=C(C#C/C=N/O)C(O)=S   ΔE -97 ± 3 kJ/mol  ([1,5] hydrogen shift)
  O=C=S.O=CC=C=C=C=NO   ΔE -34 ± 3 kJ/mol
CO/C(O)=C1/CCN(C)S1
  CNCCC(=S)C(=O)OC   ΔE -82 ± 3 kJ/mol
  CN1CCC(=C=O)S1.CO   ΔE 83 ± 3 kJ/mol  (loss of methanol)
  C=NCCC(=S)C(O)OC   ΔE 12 ± 3 kJ/mol
  C=C(SN(C)C)C(=O)OC   ΔE -42 ± 3 kJ/mol
  C=C/C(SNC)=C(\O)OC   ΔE 40 ± 3 kJ/mol
  COC1=C(O)CCN(C)S1   ΔE -5 ± 3 kJ/mol
N=C1C(N)=[NH+]O/C1=N/[O-]
  N=C(N)C(=N)C(=O)N=O   ΔE -186 ± 3 kJ/mol  (ring opening)
  N=c1[nH]oc(N=O)c1N   ΔE -68 ± 3 kJ/mol  ([1,4] hydrogen shift)
  N=C1C(N)=NOC1N=O   ΔE -71 ± 3 kJ/mol  (hydrogen shift)